Easiest reactions found, calculated (gas phase, no zero-point energy; products apart; closed-shell steps only; ±1.3 kJ/mol)

C#CCCC(O)C=O

| product | barrier (kJ/mol) | reaction energy (kJ/mol) |
|---|---|---|
| O[C@@H]1C=C=CC[C@H]1O | 239 | 71 |
| O[C@@H]1C=C=CC[C@@H]1O | 241 | 69 |
| OC1CC=C=COC1 | 268 | 70 |
| C=C1CCC(C=O)O1 | 268 | -102 |
| C#CCC/C(O)=C\O | 314 | 36 |
| C#CC/C=C/C=O.O | 314 | 52 |
| O=CC1CCC=CO1 | 336 | -106 |
| C#CCC.O=CC=O | 406 | 89 |